Calculated reactions, lowest barriers found (gas phase, no zero-point energy; reactants and products apart; closed-shell steps only)

O=C1[C@@H]2C[C@@]1(Br)C2=O

| product | barrier (kcal/mol) | reaction energy (kcal/mol) |
|---|---|---|
| O=C=CCC(Br)=C=O | 15.5 ± 0.7 | -12.4 ± 0.6 |
| C=CC(=O)C(Br)=C=O | 23.4 ± 0.6 | -22.0 ± 0.6 |
| C=C(Br)C(=O)C=C=O | 28.7 ± 0.6 | -28.5 ± 0.6 |

C/C=C(\CO)C(C)(Cl)N=O

| product | barrier (kcal/mol) | reaction energy (kcal/mol) |
|---|---|---|
| C[C@H]1ON[C@@](C)(Cl)/C1=C/O | 41.4 ± 2.1 | -19.3 ± 0.7 |
| C=C[C@]1(CO)N(O)[C@@]1(C)Cl | 52.1 ± 0.9 | +9.3 ± 0.7 |
| C=C/C(CO)=C(\C)N=O.Cl | 55.4 ± 2.1 | +12.2 ± 0.7 |
| C/C=C/C(C)(Cl)N=O.C=O | 90.0 ± 0.7 | +19.9 ± 0.7 |

NN[C@H]1C[C@H](O)N=N1

| product | barrier (kcal/mol) | reaction energy (kcal/mol) |
|---|---|---|
| N=NC(CC=O)NN | 50.3 ± 0.6 | +11.2 ± 0.6 |
| N[N-][C@H]1C[C@H](O)N=[NH+]1 | 51.9 ± 0.6 | +28.3 ± 0.6 |
| NN.OC1=NN=CC1 | 52.0 ± 0.6 | +7.4 ± 0.6 |
| N.N=C1CC(O)N=N1 | 60.2 ± 0.6 | -11.8 ± 0.6 |
| NNC1=NN=CC1.O | 63.9 ± 0.6 | -1.8 ± 0.6 |

C/C(S)=C\Cl.CCSCCS

| product | barrier (kcal/mol) | reaction energy (kcal/mol) |
|---|---|---|
| CCSCCSC(C)(S)CCl | 44.8 ± 2.1 | -19.5 ± 0.8 |
| CCSCCS[C@H](Cl)[C@@H](C)S | 53.4 ± 2.1 | -20.8 ± 0.8 |